Calculated relative energies of isomers, kJ/mol (gas phase, no zero-point energy; best shapes found)

isomer,energy
CC(=O)/C=C\CC=O,0
C=CO/C=C\C(C)=O,66 ± 1
C=CO/C(C)=C\C=O,75 ± 1
CC1=C[C@H]2C[C@@H](O1)O2,77 ± 1

---

isomer,energy
C[C@@H]1CCS[C@@]1(C)N(C)C,0
C[C@H]1S[C@@](C)(N(C)C)[C@@H]1C,39 ± 3
CC(=S)[C@@H](C)[C@H](C)N(C)C,57 ± 3

---

isomer,energy
O=CNC(C=O)CCCl,0
O=CN/C(=C\O)CCCl,23 ± 3
N=C(CCCl)COC=O,30 ± 3
N/C(=C\OC=O)CCCl,36 ± 3
O=CC(CCCl)/N=C\O,59 ± 3
OC1NC(CCCl)=CO1,64 ± 3

---

isomer,energy
CCNNCOC(=O)CS,0
CCNNCOC1(O)CS1,102 ± 3
CCNNCO/C(O)=C\S,109 ± 3

---

isomer,energy
C=C(F)C#CC(C)N,0
C/C(F)=C1\C(=N)C1C,24 ± 2
CC(F)=C=C1NC1C,79 ± 2
C/C=[NH+]\[C-]=C=C(C)F,167 ± 2

---

isomer,energy
CC1(C(=O)O)CN(N)C1=O,0
C=C(CN(N)C=O)C(=O)O,17 ± 3
O=CN1CC(=C(O)O)CN1,84 ± 3
C=C(CO/C=N/N)C(=O)O,92 ± 3
C/C(C[N+](=N)C=O)=C(\[O-])O,188 ± 9